Isomers, calculated energies in kcal/mol (gas phase, electronic energies; best shapes found; machine-learned potential)

CCOC1(C)CN[SiH2]1  0.0
C[C@]1([SiH3])OCC[C@@H]1N  2.7 ± 0.6
CCOC(C)([SiH3])C=N  14.1 ± 0.6
C=NC(C)([SiH3])OCC  18.5 ± 0.6

CC(Cl)OC(=O)OCC(F)F  0.0
O=C(OCCCl)OCC(F)F  3.5 ± 0.8
O=C(OCCCl)OC(F)CF  6.1 ± 0.8

CNCNC(=O)N(C)C  0.0
CNC/N=C(\O)N(C)C  13.4 ± 0.6
CNC/N=C(/O)N(C)C  21.1 ± 0.6
CNC/N=C(\[O-])[NH+](C)C  28.1 ± 0.6
C[NH2+]C/N=C(\[O-])N(C)C  31.3 ± 0.6

CC(=O)CCOC(=O)OCC(N)=O  0.0
NC(=O)COC(=O)CC(=O)CCO  3.3 ± 0.9
CC(=O)CCOC(=O)NC(=O)CO  6.6 ± 0.9
CC(=O)CCOC(=O)OCC(=N)O  11.9 ± 0.9
CC(=O)CCOC1(O)NC(=O)CO1  12.3 ± 0.9
CC1=CCOC(O)(OCC(N)=O)O1  18.3 ± 0.9
CC(=O)CCOC1(O)OCC(=N)O1  25.5 ± 0.9

CC(C)(C)COC1=CC(=O)OC1  0.0
C=C=COC(=O)OCC(C)(C)C  30.4 ± 0.5
C#CCOC(=O)OCC(C)(C)C  30.5 ± 0.5
CC(C)(C)COC1OC=C=CO1  78.2 ± 0.5
CC(C)(C)COC12OC=C1CO2  91.1 ± 0.5

COC/C(=C/C(=O)O)C(=O)[O-]  0.0
COC1(CO)C=C([O-])OC1=O  20.3 ± 0.5
COCC1(O)C=C([O-])OC1=O  25.0 ± 0.5